Loss of hydrogen cyanide, calculated barrier and reaction energy (gas phase, no zero-point energy; products apart; closed-shell steps only; ±0.6 kcal/mol)

barrier, reaction energy in kcal/mol
C=C(C=N)C(=N)C=O | C#N.C=CC(=N)C=O | 79.8 | +11.3
N=CC1=C(Br)[C@H](N)CC[C@H]1Cl | C#N.N[C@@H]1CC[C@@H](Cl)C=C1Br | 104.3 | +12.7
C=NC/C=C1/C(=C)C1C | C#N.C=C[C@H]1C(=C)[C@@H]1C | 42.2 | -6.6
C=NC(C)(F)C#CC | C#N.CC=C=C(C)F | 46.2 | +8.1